Calculated reaction energies (electronic energies, gas phase; products apart; closed-shell steps only; machine-learned potential, ±0.6 kcal/mol)

# CC(C)C(N)C(=S)S
→ C=CC.NC=C(S)S: ΔE 28.6 kcal/mol
→ CC(C)C1NC1(S)S: ΔE 19.4 kcal/mol
→ CC(C)C(N)C1SS1: ΔE 1.9 kcal/mol
→ CC(C)C1NC1=S.S: ΔE 38.5 kcal/mol
→ CC(C)C([NH3+])C(=S)[S-]: ΔE 7.3 kcal/mol
→ CC(C)=CC(=S)S.N: ΔE 12.6 kcal/mol

# CP(C)c1cccnc1CC#N
→ C.C/P=C1\C=CC=N\C1=C/C#N: ΔE 43.8 kcal/mol